Calculated reactions (gas phase, electronic energies; relative to separate molecules; closed-shell steps only)

CCC([CH:3](F)[C:2](C)=C=[CH2:1])=[CH2:4] → CC/C(=[CH:3]/F)[CH2:4][CH2:1]C#[C:2]C ([3,3] sigmatropic shift): broken C2–C3; formed C1–C4; barrier 1.61 ± 0.03 eV

C=C(CC)[CH:2](F)C(C)=[C:1]=C → C=C(CC)/[C:2](F)=C(/C)[CH:1]=C ([1,3] hydrogen shift): broken C2–H3; formed C1–H3; barrier 2.72 ± 0.03 eV

---

CC[C@:1]1(C)[CH2:2][C@@H:3]1[C@H](C)CF → CC/[C:1](C)=[CH:2]\[CH2:3]C(C)CF (rearrangement): broken C1–C3, C2–H4; formed C3–H4; barrier 3.15 ± 0.03 eV

---

C1SCC1[N:2]=[S:1].F/[CH:3]=C1\ON[CH2:4]1 → F[CH:3](C1=[CH:4]NO1)[S:1][NH:2]C1CSC1 (addition): broken C4–H5; formed S1–C3, N2–H5; barrier 0.25 ± 0.09 eV

C1SC[CH:2]1N=[S:1].F/[CH:3]=[C:4]1/CNO1 → F[C@@H:3]([S:1]N=[C:2]1CSC1)[C@@H:4]1CNO1 (addition): broken C2–H5; formed S1–C3, H5–C4; barrier 0.60 ± 0.09 eV

---

C/N=C1\[C:1](=O)[O:2][CH:3]1[Cl:4] → C/N=C(\[C:1](=O)[Cl:4])[CH:3]=[O:2] (rearrangement): broken C1–O2, C3–Cl4; formed C1–Cl4; barrier 1.71 ± 0.02 eV

C/N=[C:1]1\[C:2](=O)[O:3][CH:4]1[Cl:5] → C/N=[C:1](/[CH:4]=[O:3])[Cl:5].[O+]#[C-:2] (loss of carbon monoxide): broken C1–C2, C2–O3, C4–Cl5; formed C1–Cl5; barrier 1.89 ± 0.02 eV

C/N=[C:1]1\[C:2](=O)[O:3][CH:4]1Cl → CN=[C:1]=[CH:4]Cl.O=[C:2]=[O:3] (retro-[2+2] cycloaddition): broken C1–C2, O3–C4; barrier 2.28 ± 0.02 eV

ClC1OC(=[O:2])/C1=N\[CH3:1] → ClC1OC([OH:2])=C1N=[CH2:1] ([1,5] hydrogen shift): broken C1–H3; formed O2–H3; barrier 2.48 ± 0.02 eV

---

C/[CH:1]=C(\F)[CH2:2]C.CCS/[CH:3]=[CH:4]\Cl → CCS[CH2:3][C@H:4](Cl)[C@@H:1](C)/C(F)=[CH:2]\C (addition): broken C2–H5; formed C1–C4, H5–C3; barrier 1.64 ± 0.04 eV

C/[CH:1]=C(\F)[CH2:2]C.CCS/[CH:3]=[CH:4]\Cl → CCS[CH2:3][C@@H:4](Cl)[C@@H:1](C)/C(F)=[CH:2]\C (addition): broken C2–H5; formed C1–C4, H5–C3; barrier 1.72 ± 0.04 eV

CC/[C:2](F)=C/[CH3:1].CCS/[CH:3]=[CH:4]\Cl → CCS[C@@H:3]([C@:2](F)(C=[CH2:1])CC)[CH2:4]Cl (addition): broken C1–H5; formed C2–C3, H5–C4; barrier 1.75 ± 0.04 eV

---

C=CNC(=O)[N:2](C#[CH:1])[O:3]C=[O:4] → C=CNC(=O)[N:2]=C=[CH:1][O:4]C=[O:3] ([3,3] sigmatropic shift): broken N2–O3; formed C1–O4; barrier 1.41 ± 0.03 eV

C=CNC(=O)[N:2](C#[CH:1])[O:3][CH:4]=O → C=CNC(=O)[N:2]=C=[CH2:1].O=[C:4]=[O:3] (loss of carbon dioxide): broken N2–O3, C4–H5; formed C1–H5; barrier 1.77 ± 0.04 eV

C=C[NH:4][C:3](=O)[N:2](C#[CH:1])OC=O → C=C[N:4]=[C:3]=O.O=CO[N:2]=C=[CH2:1] (fragmentation): broken N2–C3, N4–H5; formed C1–H5; barrier 2.03 ± 0.03 eV

O=CO[N:3]([C:2]#[CH:1])[C:4](=O)[NH:5][CH:6]=[CH2:7] → O=CO/[N:3]=[CH:2]\[C@H:1]1[C@@H:6]([N:5]=[C:4]=O)[CH2:7]1 (rearrangement): broken N3–C4, N5–H8; formed C1–C6, C1–C7, C2–H8; barrier 3.43 ± 0.04 eV